Isomers, calculated energies in kcal/mol (electronic energies, gas phase; best shapes found; from a machine-learned potential, ±0.6 kcal/mol)

| isomer | energy |
|---|---|
| C/N=C\C(=C=CN)N=C=O | 0 |
| C/N=C\C(C#CN)=N\C=O | 18 |
| C=NC1C(=C/N)/C1=N\C=O | 20 |
| C/N=C\C1=C=C(N)OC=N1 | 21 |
| C/[NH+]=C\C(=C=C=N)/N=C\[O-] | 33 |

---

| isomer | energy |
|---|---|
| [SiH3]CC1=CCCC1 | 0 |
| C=C/C=C/CC[SiH3] | 16 |
| C=CC/C=C/C[SiH3] | 20 |
| C[C@@H]1C[C@H]1/C=C\[SiH3] | 23 |
| [SiH3]C/C=C/C1CC1 | 24 |
| C=C[C@@H]1C[C@H]1C[SiH3] | 26 |

---

| isomer | energy |
|---|---|
| C=CC(C(=C)C)S(C)=O | 0 |
| C=CC(C(=C)C)[S+]([CH2-])O | 29 |
| C=CC(C(=C)[CH2-])[S+](C)O | 59 |

---

| isomer | energy |
|---|---|
| CC1=NNCN=C1F | 0 |
| C=C1NNCN=C1F | 11 |
| CC1=C(F)N=CNN1 | 12 |
| CC1=C(F)NCN=N1 | 13 |
| CC1[N-]NC=[N+]=C1F | 16 |
| C[C-]1[NH+]=NCN=C1F | 18 |
| C=N/C(F)=C(/C)N=N | 29 |